[4+2] cycloaddition: 10 computed examples (electronic energies, gas phase; relative to separate molecules; closed-shell steps only; from a machine-learned potential, ±0.04 eV)

(barrier, reaction energy; eV)
- N#CC(=O)O.c1ccoc1 → OC1=C=N[C@@H]2C=CO[C@@H]2O1: 3.09, 2.64
- C=CC=C.N#COc1ccccc1 → C=C[C@@H]1C[C@H]2C=C[C@]1(OC#N)C=C2: 1.47, 0.14
- C=CC#N.C=CC(=C)C → CC1=CCCC(C#N)C1: 0.87, -1.96
- C=CO.COc1ccc(C#N)cc1 → COC1=C[C@@H]2C[C@@H](O)N=C=C2C=C1: 2.44, 1.91
- C=CC(=C)C.N#CO → CC1=CCC(O)=NC1: 1.23, -1.95
- C=CC(=C)C.N#Cc1ccc(F)cc1 → C=C[C@@]1(C)C[C@H]2C=C(F)[C@@H]1C=C2C#N: 1.53, 0.26
- N#CCCO.Oc1ccccc1 → OCCC1=N[C@H]2C=C[C@]1(O)C=C2: 1.97, 1.06
- N#Cc1ccco1.c1ccncc1 → C1=N[C@@H]2C=CC=N[C@@H]2[C@@H]2C=COC=12: 3.24, 3.02
- CS(=O)(=O)C#N.Nc1ccccc1 → CS(=O)(=O)C1=N[C@H]2C=C[C@]1(N)C=C2: 1.62, 0.53
- N#CO.Oc1ccccc1 → OC1=N[C@H]2C=C[C@]1(O)C=C2: 1.72, 0.44